Addition: 10 computed examples (gas phase, no zero-point energy; relative to separate molecules; closed-shell steps only; ±4 kJ/mol)

barrier in kJ/mol
C1=CNSSC=1.CCO/C=C/N → CCOC(C=N)C1=CNSSC1: 9
C=C(O)P(C)Cl.CNc1ncoc1Br → CN(c1ncoc1Br)C(C)(O)P(C)Cl: 195
C=CC(O)CCl.ClC1=C(Br)OC1 → O/C(=C\C[C@@]1(Br)OC[C@@H]1Cl)CCl: 131
N#CC(O)ON.OC1=CCC=C1 → N#C[C@@H](ON)O[C@@H]1CCC=C1O: 178
NCSC1=CN1.O=C1C[C@@H]2S[C@H]12 → NCSC1=N[C@@H]1O[C@H]1C[C@@H]2S[C@H]12: 79
C/C=N\C#CBr.Cl/C=C\CBr → C/C=N\C(=C/Br)C(Cl)/C=C/Br: 142
NCSC1=CN1.O=C1C[C@@H]2S[C@H]12 → NCSC1=N[C@H]1O[C@@H]1C[C@@H]2S[C@@H]21: 79
N/C=C(\Cl)CS.N=C/C=C/CO → N=C=C[C@@H](CO)[C@H](N)[C@@H](Cl)CS: 215
NC1([SiH3])C=N1.O=c1occ(O)o1 → O=C1OC[C@@](O)(N[C@@]2([SiH3])C=N2)O1: 180
C/N=C(/Cl)C#N.C=C(N)C=O → C/N=C(Cl)\C=N\CC(=N)C=O: 158